Loss of hydrogen sulfide, calculated reaction energy (electronic energies, gas phase; products apart; closed-shell steps only; ±0.7 kcal/mol)

(reaction energy; kcal/mol)
C=C=C(S)/N=c1\[nH]o[nH]os1>>C=C=C=Nc1no[nH]os1.S  +19.8
C=C(O)/C(=C(/C)NC)C(O)S>>C=C(O)/C(C=O)=C(/C)NC.S  +3.4
CC(C)ONC(O)S>>CC(C)O/N=C\O.S  +1.1
C=C(N)C(N)S>>CC(=N)C=N.S  +10.5
CCC(=C=C=C=O)C(C)(O)S>>CCC(=C=C=C=O)C(C)=O.S  +1.6
CC(C)ONC(O)S>>CC(C)O/N=C/O.S  +5.6